Lowest calculated barriers found (gas phase, electronic energies; reactants and products apart; closed-shell steps only; from a machine-learned potential, ±3 kJ/mol)

**CC(=O)OC1C=CCC1.NN**

| product | barrier (kJ/mol) | reaction energy (kJ/mol) |
|---|---|---|
| CC(=O)NN.OC1C=CCC1 | 158 | -13 |


**CP(C)C1C=CCC1.NN**

| product | barrier (kJ/mol) | reaction energy (kJ/mol) |
|---|---|---|
| CP(C)[C@H]1CC[C@H](NN)C1 | 225 | -80 |